[1,3] hydrogen shift: 25 computed examples (gas phase, electronic energies; closed-shell steps only; from a machine-learned potential, ±0.02 eV)

(barrier; eV)
- COC(=C=S)C(C)(N)S → COC(=C=S)C(C)([NH3+])[S-]: 1.33
- N=CCC#CCN=O → N/C=C/C#CCN=O: 2.65
- CNC(CO)COC → C[NH2+]C([CH-]O)COC: 3.26
- CC1CCSC(=O)N1 → CC1CCSC(O)=N1: 1.89
- NC(N)CC=O → NC(N)/C=C/O: 3.08
- C=C(O)[C@H](C)[C@@H](N)O → CC(=O)[C@H](C)[C@@H](N)O: 2.60
- O=C1CNOC1NO → ONC1ONC=C1O: 3.56
- CCC(=N)[C@H](CC)[C@H]1N[C@@H]1C → CC/C(N)=C(\CC)[C@H]1N[C@@H]1C: 2.95
- NCC(S)=C=C(O)F → NCC(=S)/C=C(\O)F: 1.59
- O=C1S[C@H]2C(=O)N[C@@H]12 → O=C1S[C@H]2C(O)=N[C@@H]12: 2.82
- NOC1=CC(=O)CC=N1 → NOc1cc(O)ccn1: 2.27
- NCC(O)=C=NN → N=N/C=C(\O)CN: 2.07
- CNC(O)=C=C(F)OC → CNC(=O)/C=C(/F)OC: 1.36
- O=C1CSSC(C=S)=C1O → OC1=CSSC(C=S)=C1O: 2.93
- BC[C@H](O)[C@@](C)(Cl)[C@@H](N)Br → [BH3-]CC(=[OH+])[C@@](C)(Cl)[C@@H](N)Br: 1.22
- C=C(N)N(C)N=C=O → CC(=N)N(C)N=C=O: 2.42
- CC[C@H]1C[C@@H](O)CC=C1N → CCC1=C([NH3+])[CH-]CC(O)C1: 3.53
- C=C1COC1(N)S → C=C1COC1([NH3+])[S-]: 1.45
- C=C(O)N(CN)/N=C\O → CC(=O)N(CN)/N=C\O: 2.26
- CC/C(C=N)=C(/N)P → CC/C(=C\[NH-])C([NH3+])=P: 2.40
- CCC(=O)C(=O)/C=C/N → CCC(=O)C(=O)CC=N: 2.65
- C[BH2-]/[O+]=C(/Cl)CO → CBOC(Cl)CO: 0.60
- CB1C=C(O)C(=O)N1O → CB1CC(=O)C(=O)N1O: 2.94
- CCN(C#[NH+])[BH-](C)C → CCN(C=N)B(C)C: 0.59
- CC(C)CC(=N)[O-] → CC(C)/C=C(/N)[O-]: 2.39